[R]CN=C=N with formonitrile oxide (addition): calculated barriers for 6 substituents R (electronic energies, gas phase; relative to separate molecules; lowest routes found; ±2 kcal/mol)

R = carboxy: C#[N+][O-].N=C=NCC(=O)O → [NH-]/C(C=[N+]=O)=N/CC(=O)O

| R | barrier relative to R = H (kcal/mol) | reaction energy (kcal/mol) |
|---|---|---|
| dihydroxyboryl | -0.8 | 18.6 |
| methyl | 0.0 | 19.1 |
| H | 0.0 | 19.0 |
| carboxy | 0.1 | 21.0 |
| difluoromethyl | 0.9 | 19.7 |
| benzyl | 1.6 | 19.9 |
(R = H: 33.5 kcal/mol)